Addition: 10 computed examples (gas phase, no zero-point energy; relative to separate molecules; closed-shell steps only; machine-learned potential)

(barrier; eV)
- C=CC(=C)C.O=C=CO → C=C(C)C(C)C(=O)C=O: 0.80 ± 0.02
- CCO.NCC=C=O → CCO/C(O)=C\CN: 1.32 ± 0.03
- C=CCC=C=O.CCO → C=CCCC(=O)OCC: 1.53 ± 0.02
- C#CC/C=C/N(C)C.C=COC → C#C/C=C\[C@@H]([C@H](C)OC)N(C)C: 1.61 ± 0.04
- C/C=C/C=N/O.NSC=S → C/C=C/[C@@H](N=O)[C@@H](S)SN: 1.64 ± 0.03
- Cl.O=C=CC(F)(F)F → O/C(Cl)=C\C(F)(F)F: 1.84 ± 0.02
- C=C/C=C/N(C)C.Cl → CN(C)C/C=C/CCl: 2.04 ± 0.02
- C1=CCC=C1.CC(=O)OC=C=O → CC(=O)OC#COC1C=CCC1: 2.06 ± 0.02
- COc1ccc(C=C=O)cc1.F → COC1(F)C=CC(C=C=O)=CC1: 2.34 ± 0.04
- C1=CNCCC1.ClC1(Cl)CC1 → ClC1(Cl)C[C@@H]1[C@H]1CCCCN1: 2.78 ± 0.03